Calculated start, saddle point and product (gas phase, electronic energies; ±0.6 kcal/mol)

CC/N=C/C(=O)SC → CC/N=C/C(=S)OC ([1,3] shift of a group)

17
reactant, positions in Å
C 2.53 -0.78 1.60
C 2.17 -0.83 0.12
N 0.93 -0.11 -0.11
C -0.06 -0.75 -0.57
C -1.36 -0.06 -0.80
O -2.31 -0.65 -1.26
S -1.38 1.65 -0.35
C -3.10 1.97 -0.76
H 2.58 0.26 1.93
H 3.49 -1.25 1.77
H 1.78 -1.29 2.20
H 2.94 -0.33 -0.46
H 2.09 -1.87 -0.22
H -0.05 -1.81 -0.82
H -3.32 2.97 -0.40
H -3.74 1.25 -0.26
H -3.26 1.91 -1.83

17
transition state, 65.5 kcal/mol above the reactant
C 2.67 -0.84 1.63
C 2.27 -0.74 0.16
N 1.14 0.16 0.02
C 0.06 -0.34 -0.41
C -1.18 0.48 -0.57
O -2.22 -0.16 -0.89
S -1.23 2.13 -0.36
C -3.57 1.35 -1.06
H 2.88 0.15 2.02
H 3.55 -1.46 1.74
H 1.86 -1.27 2.22
H 3.09 -0.32 -0.41
H 2.04 -1.74 -0.24
H -0.06 -1.39 -0.69
H -3.75 2.27 -0.52
H -4.20 0.53 -0.76
H -3.41 1.46 -2.12

17
product, 16.0 kcal/mol relative to the reactant
C 2.61 -0.75 1.62
C 2.21 -0.66 0.16
N 1.17 0.33 -0.01
C 0.05 -0.09 -0.42
C -1.11 0.83 -0.61
O -2.20 0.08 -0.81
S -1.06 2.45 -0.60
C -3.44 0.76 -1.02
H 2.93 0.22 1.99
H 3.42 -1.46 1.75
H 1.76 -1.08 2.22
H 3.07 -0.32 -0.43
H 1.91 -1.64 -0.22
H -0.16 -1.14 -0.66
H -3.67 1.39 -0.16
H -4.18 -0.03 -1.14
H -3.38 1.38 -1.91

Bond lengths, start to saddle to product (Å; atoms in order): S7–C8 1.80, 2.57, 2.95; O6–C8 2.78, 2.04, 1.43